Computed barriers and reaction energies (electronic energies, gas phase; reactants and products apart; closed-shell steps only; ±0.8 kcal/mol)

C/C(C(S)=[CH2:1])=[C:2](\N)OCCN → CC1=C(S)[CH2:1][C:2]1(N)OCCN (ring closure (ring of 4)): formed C1–C2; barrier 34 kcal/mol, energy change 4 kcal/mol

C=C([SH:1])/[C:2](C)=[C:3](/N)OCCN → C=C1[S:1][C@@:3](N)(OCCN)[C@H:2]1C (rearrangement): broken S1–H4; formed S1–C3, C2–H4; barrier 44 kcal/mol, energy change -6 kcal/mol

C/C(C(S)=[CH2:1])=C(\N)[O:2][CH2:3]CN → C/C(C(N)=[O:2])=C(\S)[CH2:1][CH2:3]CN ([1,5] shift of a group): broken O2–C3; formed C1–C3; barrier 48 kcal/mol, energy change -35 kcal/mol

C=C(S)/[C:1](C)=[C:2](/N)OCC[NH2:3] → C=C(S)[C@H:1](C)[C@:2]1(N)OCC[NH:3]1 (rearrangement): broken N3–H4; formed C1–H4, C2–N3; barrier 59 kcal/mol, energy change -14 kcal/mol


C#[C:1][C:2](C#CC)(CC)[NH:3]CC → C#[CH:1].CC#C/[C:2](CC)=[N:3]/CC (loss of acetylene): broken C1–C2, N3–H4; formed C1–H4; barrier 65 kcal/mol, energy change 17 kcal/mol

C#CC(C#CC)(CC)[NH:1][CH2:2][CH3:3] → C#CC(C#CC)(CC)[N:1]=[CH2:2].[CH4:3] (loss of methane): broken N1–H4, C2–C3; formed C3–H4; barrier 104 kcal/mol, energy change 17 kcal/mol


CC/C=[N:1]/PC(=S)[OH:2] → CC/C=[NH+:1]/PC([S-])=[O:2] ([1,4] hydrogen shift): broken O2–H3; formed N1–H3; barrier 11 kcal/mol, energy change 8 kcal/mol

CC/C=N/PC([OH:1])=[S:2] → CC/C=N/PC(=[O:1])[SH:2] ([1,3] hydrogen shift): broken O1–H3; formed S2–H3; barrier 32 kcal/mol, energy change -3 kcal/mol

CC/[CH:1]=N/[PH:2][C:3](O)=[S:4] → CC[C@@H:1]1N=[P:2][C@H:3](O)[S:4]1 (rearrangement): broken P2–H5; formed C1–S4, C3–H5; barrier 39 kcal/mol, energy change -4 kcal/mol

C[CH2:1]/C=[N:2]/P[C:3](O)=[S:4] → C/[CH:1]=C\[N:2]1P[C:3]1(O)[SH:4] (rearrangement): broken C1–H5; formed N2–C3, S4–H5; barrier 50 kcal/mol, energy change 27 kcal/mol


C=CN(C)[CH:3]=[CH2:4].OC1(F)N[C:1]1=[S:2] → C=CN(C)[C@@H:3]1[S:2][C@:1]2(N[C@@]2(O)F)[CH2:4]1 ([2+2] cycloaddition): formed C1–C4, S2–C3; barrier 11 kcal/mol, energy change -28 kcal/mol

C=CN(C)[CH:2]=[CH2:3].FC1([OH:1])NC1=S → C=CN(C)[CH2:2][CH2:3][O:1]C1(F)NC1=S (addition): broken O1–H4; formed O1–C3, H4–C2; barrier 59 kcal/mol, energy change -10 kcal/mol